Calculated reaction path (electronic energies, gas phase; ±0.03 eV)

NC[C@H]1CC[C@@H]1C(F)(F)F → C=C1CCC1C(F)(F)F.N (loss of ammonia)

20
reactant, positions in Å
C 0.2 1.7 0.9
C 1.0 0.4 1.4
C 0.1 -0.4 0.5
C -0.2 0.9 -0.3
C 0.8 -1.6 -0.2
N -0.2 -2.4 -1.0
C -1.5 1.1 -0.9
F -1.7 2.3 -1.4
F -1.8 0.2 -1.9
F -2.5 0.9 -0.0
H -0.6 1.9 1.5
H 0.8 2.6 0.7
H 0.9 0.2 2.5
H 2.0 0.4 1.1
H -0.8 -0.8 1.0
H 0.5 1.0 -1.2
H 1.6 -1.2 -0.8
H 1.2 -2.3 0.6
H -0.6 -1.8 -1.8
H 0.3 -3.1 -1.5

20
transition state, 3.00 eV above the reactant
C 0.2 1.7 1.1
C 1.0 0.4 1.5
C 0.2 -0.3 0.4
C -0.0 1.0 -0.3
C 0.8 -1.5 -0.4
N -0.5 -2.3 -0.7
C -1.3 1.2 -1.0
F -1.5 2.4 -1.5
F -1.5 0.3 -2.0
F -2.4 1.1 -0.2
H -0.7 1.7 1.6
H 0.7 2.6 1.1
H 0.9 0.1 2.5
H 2.1 0.5 1.3
H -0.9 -1.6 0.1
H 0.7 1.3 -1.0
H 1.3 -1.2 -1.4
H 1.5 -2.1 0.2
H -0.9 -2.0 -1.6
H -0.4 -3.3 -0.6

20
product, 0.61 eV relative to the reactant
C 0.4 2.1 1.0
C 0.9 0.8 1.8
C 0.8 0.1 0.5
C 0.3 1.3 -0.3
C 1.3 -1.1 0.1
N -0.8 -3.1 -1.8
C -1.2 1.1 -0.7
F -1.7 2.2 -1.1
F -1.3 0.2 -1.7
F -1.9 0.6 0.3
H -0.4 2.6 1.4
H 1.3 2.8 0.9
H 0.1 0.5 2.5
H 1.8 0.9 2.3
H -0.8 -3.4 -0.8
H 0.8 1.6 -1.2
H 1.2 -1.5 -0.9
H 1.7 -1.8 0.8
H -1.3 -2.2 -1.8
H -1.5 -3.7 -2.2

Changing bonds at start, saddle and product (Å; atoms numbered as listed): C3–H15 1.09, 1.73, 4.01; C5–N6 1.46, 1.53, 3.41; N6–H15 2.61, 1.15, 1.01